Calculated barriers for different R in [R]C=CC#N with phosphaethene ([4+2] cycloaddition) (gas phase, no zero-point energy; relative to separate molecules; lowest routes found)

R = cyanomethyl: C=P.N#C/C=C/CC#N → N#CCC1C=C=NCP1

R,barrier / kJ/mol,reaction energy / kJ/mol
H,80 ± 2,20 ± 2
oxiranyl,85 ± 3,26 ± 3
cyanomethyl,109 ± 3,21 ± 3
trifluoromethoxy,98 ± 3,30 ± 3
propynyl,98 ± 3,42 ± 3
methyl,89 ± 2,32 ± 2
phenyl,96 ± 4,38 ± 4
dimethylamino,121 ± 3,69 ± 3
isopropenyl,105 ± 3,46 ± 3
fluoromethyl,89 ± 2,21 ± 2
trifluoromethyl,77 ± 3,10 ± 3
chloro,89 ± 2,23 ± 2
carboxy,107 ± 3,28 ± 3
4-fluorophenyl,96 ± 4,37 ± 4